Isomers, calculated energies in kcal/mol (electronic energies, gas phase; best shapes found; machine-learned potential, ±0.6 kcal/mol)

isomer,energy
O=C1COC/C1=N/SO,0.0
O=C1COCC12NS2=O,9.3
O=C1COC/C1=[NH+]/S[O-],11.0
C1OC[C@]23NSO[C@]12O3,27.9

isomer,energy
CC(=S)C(=O)C(O)=S,0.0
C/C(S)=C1\OSC1=O,16.9
C[C-]1[S+]2OC12C(O)=S,19.7
CC(=S)C12O[S+]1[C-]2O,27.4

isomer,energy
O=COCCc1ccco1,0.0
O[C@H]1OCC=C2OC=C[C@@H]21,23.7
O=CO[C@H]1C[C@@]12C=CCO2,32.7
C1=C[C@]23CCO[C@H](O2)[C@H]1O3,74.0

isomer,energy
C=C(O)C(N)CB(F)OC,0.0
C=CC(O)(CF)B(N)OC,17.1
COB1C[C@H](N)C[C@@]1(O)F,29.9
COB1C[C@H](N)[C@@]1(O)CF,55.1
COBCC(N)/C(O)=C\F,56.7
CO[B-]1=C[C@H]([NH3+])[C@@]1(O)CF,87.1